Calculated reaction energies (gas phase, electronic energies; products apart; closed-shell steps only; machine-learned potential, ±3 kJ/mol)

reactant: CON(C)C(=O)[O:1][CH2:2][NH:3]O
product: CON(C)C(=O)[OH:1].O[N:3]=[CH2:2]
bonds: broken O1-C2, N3-H4; formed O1-H4
reaction energy: 27 kJ/mol

reactant: C[O:1][N:2](C(=O)OCNO)[CH3:3]
product: C[OH:1].O=C(OCNO)[N:2]=[CH2:3]
bonds: broken O1-N2, C3-H4; formed O1-H4
reaction energy: -41 kJ/mol

reactant: CON(C)C(=O)O[CH2:1][NH:2][OH:3]
product: CON(C)C(=O)O[CH:1]=[NH:2].[OH2:3]
bonds: broken C1-H4, N2-O3; formed O3-H4
reaction energy: -109 kJ/mol

reactant: C/N=C1\CC(C)(C)[CH2:1][N:2]1[CH3:3]
product: C/N=C(\CC(C)(C)[CH3:1])[N:2]=[CH2:3]
bonds: broken C1-N2, C3-H4; formed C1-H4
reaction energy: 81 kJ/mol

reactant: C/N=C1/N(C)[CH2:3][C:2](C)(C)[CH2:1]1
product: C/N=C(/N(C)[CH3:3])[CH:1]=[C:2](C)C
bonds: broken C1-H4, C2-C3; formed C3-H4
reaction energy: 88 kJ/mol